Calculated reactions, lowest barriers found (gas phase, no zero-point energy)

Reactions of C#CO/N=C1\C[C@H]2C[C@@H]1S2

| product | barrier (kcal/mol) | reaction energy (kcal/mol) |
|---|---|---|
| O=C=C/N=C1\C[C@H]2C[C@@H]1S2 | 19.0 ± 2.1 | -62.4 ± 0.7 |